Isomers by computed energy, kJ/mol (gas phase, electronic energies; best shapes found; machine-learned potential, ±2 kJ/mol)

C/C=C(/CF)C(C)=O < C=C/C(CF)=C(/C)O < C=C(O)/C(=C\C)CF
0, 35, 46